Easiest reactions found, calculated (electronic energies, gas phase; products apart; closed-shell steps only)

reactant: CC(O)CN[N+](=O)[O-]
product: CC(O)C/N=[N+](\[O-])O
barrier: 169 ± 2 kJ/mol
reaction energy: 36 ± 2 kJ/mol

reactant: CC(O)CN[N+](=O)[O-]
product: CC(O)C=N.O=NO
barrier: 224 ± 2 kJ/mol
reaction energy: 7 ± 2 kJ/mol

reactant: CC(O)CN[N+](=O)[O-]
product: CC1(O)CNN(O)O1
barrier: 266 ± 9 kJ/mol
reaction energy: 11 ± 2 kJ/mol

reactant: CC(O)CN[N+](=O)[O-]
product: C=C(C)O.N=[N+]([O-])O
barrier: 267 ± 2 kJ/mol
reaction energy: 109 ± 2 kJ/mol

reactant: CC(O)CN[N+](=O)[O-]
product: C=N.CC=O.O=NO
barrier: 273 ± 3 kJ/mol
reaction energy: 95 ± 2 kJ/mol

reactant: CC(O)CN[N+](=O)[O-]
product: CC(O)CO[N+](=N)[O-]
barrier: 293 ± 2 kJ/mol
reaction energy: 67 ± 2 kJ/mol